Calculated reaction path (gas phase, electronic energies; ±0.8 kcal/mol)

C[C@@H](CBr)[C@@H]1OC(=O)C=C1F → C[C@@H](CBr)C(=O)[C@@H](F)C=C=O

Reactant (Å):
C -0.6 -1.9 0.6
C -0.3 -0.7 -0.4
C -1.4 -0.6 -1.5
Br -3.1 -0.2 -0.7
C -0.1 0.6 0.3
O 0.3 1.6 -0.6
C 1.5 2.1 -0.3
O 2.0 3.0 -1.0
C 2.0 1.5 0.9
C 1.1 0.6 1.3
F 1.1 -0.2 2.3
H 0.2 -2.1 1.2
H -1.5 -1.6 1.2
H -0.9 -2.8 -0.0
H 0.6 -1.0 -0.9
H -1.1 0.3 -2.1
H -1.5 -1.5 -2.0
H -1.0 0.9 0.9
H 3.0 1.7 1.4

Transition state (Å), 59 kcal/mol above it:
C -0.5 -2.0 0.4
C -0.2 -1.0 -0.6
C -1.4 -0.6 -1.5
Br -2.8 0.2 -0.4
C 0.4 0.3 -0.1
O 0.6 1.3 -0.9
C 1.5 2.4 -0.1
O 1.7 3.4 -0.7
C 1.6 1.9 1.2
C 0.9 0.6 1.2
F 1.1 -0.2 2.2
H 0.5 -2.3 0.9
H -1.1 -1.6 1.2
H -0.9 -2.9 -0.0
H 0.5 -1.4 -1.3
H -1.2 0.1 -2.2
H -1.9 -1.5 -1.9
H -0.4 0.8 1.1
H 2.0 2.4 2.0

Product (Å), at 23 kcal/mol:
C -0.5 -1.9 0.5
C -0.3 -1.0 -0.7
C -1.5 -0.7 -1.5
Br -2.8 0.4 -0.4
C 0.5 0.3 -0.4
O 0.8 1.0 -1.3
C 1.7 2.8 0.2
O 2.1 3.6 -0.5
C 1.3 2.0 1.2
C 0.8 0.6 1.1
F 1.8 -0.3 1.4
H 0.4 -2.2 1.0
H -1.2 -1.5 1.2
H -1.0 -2.9 0.1
H 0.4 -1.5 -1.4
H -1.3 -0.1 -2.4
H -2.0 -1.6 -1.8
H -0.1 0.4 1.7
H 1.3 2.5 2.2

Changing bonds at start, saddle and product (Å; atoms numbered as listed): C5–H18 1.09, 1.48, 2.17; O6–C7 1.38, 1.60, 2.50; C10–H18 2.14, 1.29, 1.09